Lowest calculated barriers found (gas phase, electronic energies; ±0.8 kcal/mol)

reactant: C=N[C@]1(/N=C/C(C)=O)C[C@H]1N
product: C=N/C(CC=N)=N\CC(C)=O
reaction energy: -12 kcal/mol
barrier: 45 kcal/mol

reactant: C=N[C@]1(/N=C/C(C)=O)C[C@H]1N
product: C=NC(C)(C=N)/N=C/C(C)=O
reaction energy: -9 kcal/mol
barrier: 61 kcal/mol